Substituent effects on [R]CS(C)(=O)=O ([1,3] hydrogen shift), computed (gas phase, no zero-point energy; closed-shell steps only; lowest routes found; from a machine-learned potential, ±0.6 kcal/mol)

R = carboxy: CS(=O)(=O)CC(=O)O → CS(=O)(O)=CC(=O)O

| R | barrier (kcal/mol) | reaction energy (kcal/mol) |
|---|---|---|
| carboxy | 54 | +32 |
| methoxycarbonyl | 55 | +34 |
| cyano | 55 | +35 |
| formyl | 56 | +34 |
| dihydroxyboryl | 58 | +36 |
| methylsulfonyl | 58 | +33 |
| ethynyl | 58 | +38 |
| trifluoromethyl | 58 | +40 |
| trimethylsilyl | 60 | +41 |
| dimethylphosphino | 60 | +41 |
| methylthio | 60 | +42 |
| fluoromethyl | 60 | +43 |
| vinyl | 61 | +43 |
| difluoromethyl | 61 | +42 |
| mercapto | 61 | +43 |
| 2-oxopropyl | 61 | +43 |
| cyanomethyl | 61 | +46 |
| acetoxy | 61 | +49 |
| 2-furyl | 61 | +44 |
| propynyl | 61 | +40 |
| 2-thienyl | 61 | +43 |
| bromo | 62 | +46 |
| 4-pyridyl | 62 | +41 |
| chloro | 62 | +47 |
| H | 63 | +46 |
| aminomethyl | 64 | +45 |
| hydroxymethyl | 64 | +45 |
| isopropyl | 64 | +48 |
| methyl | 64 | +49 |
| cyclobutyl | 64 | +48 |
| hydroxy | 65 | +54 |
| 2-hydroxyethyl | 65 | +49 |
| fluoro | 65 | +54 |